Substituent effects on [R]C1CO1 with methylamine, calculated (gas phase, electronic energies; relative to separate molecules; lowest routes found)

R = 4-chlorophenyl: CN.Clc1ccc(C2CO2)cc1 → CNCC(O)c1ccc(Cl)cc1

| R | barrier (kJ/mol) | reaction energy (kJ/mol) |
|---|---|---|
| 4-(trifluoromethyl)phenyl | 197 ± 4 | -138 ± 4 |
| 4-chlorophenyl | 193 ± 4 | -137 ± 4 |
| trifluoromethyl | 184 ± 3 | -151 ± 3 |
| propargyl | 203 ± 2 | -143 ± 2 |
| 2-furyl | 209 ± 3 | -140 ± 3 |
| tert-butyl | 199 ± 3 | -133 ± 3 |
| cyclobutyl | 197 ± 3 | -137 ± 3 |
| H | 205 ± 2 | -140 ± 1 |